Calculated relative energies of isomers, kcal/mol (electronic energies, gas phase; best shapes found; ±0.6 kcal/mol)

C=C1N=C(C)C1(C)F < CC(=N)C=C=C(C)F < CC(=N)C(C)=C=CF < C#CC(C)(F)C(C)=N
0.0, 5.3, 7.2, 8.8

N=C(C=O)C(=S)Br < N=CC(=O)C(=S)Br < S=C(Br)[C@@]12N[C@@H]1O2
0.0, 0.7, 63.9

C=C1[C@H](C)[C@H]2N[C@]1(C)CO2 < C=C1C(C)=N[C@@H](OC)[C@H]1C < C=C1N[C@@H](OC)[C@@H](C)C1=C < CO[C@@H]1NC2=C(CC2)[C@@H]1C
0.0, 2.6, 9.7, 37.7

CCCCC[SiH2]Cl < CC(Cl)CCC[SiH3] < CC(CCl)CC[SiH3] < [SiH3]CCCCCCl
0.0, 35.3, 37.1, 38.7